[2,3] sigmatropic shift, calculated reaction energy and barrier (gas phase, no zero-point energy; closed-shell steps only; machine-learned potential)

(reaction energy, barrier; kcal/mol)
- C=CC1(Cl)CCCNC1=C=O → [O-]C1=C=[NH+]CCC/C(Cl)=C/C1: 23.4 ± 0.8, 58.8 ± 2.1
- CC1SOO/C1=N\O → CC1C(=O)N(O)S1=O: -58.7 ± 0.6, 0.9 ± 0.6
- O=[N+]([O-])Nc1ccc(C2CC2)cc1 → N=C1C=CC(C2CC2)=CC1ON=O: 13.7 ± 0.9, 70.6 ± 2.2
- O=[N+]([O-])Oc1ccc(S)cc1 → O=NOC1C=C(S)C=CC1=O: -7.1 ± 0.8, 29.3 ± 2.1
- O=[N+]([O-])Oc1ccc(C(F)(F)F)cc1 → O=NOC1C=C(C(F)(F)F)C=CC1=O: -7.1 ± 1.0, 34.6 ± 2.2
- CC(N)C(F)=C=NC#N → [C-]#[N+][C@@](F)(C#N)[C@@H](C)N: -17.7 ± 0.6, 75.0 ± 0.6
- NC(=O)c1ccc(N[N+](=O)[O-])cc1 → N=C1C=CC(C(N)=O)=CC1ON=O: 14.2 ± 0.9, 48.5 ± 0.9
- CN(C)c1ccc(N[N+](=O)[O-])cc1 → CN(C)C1=CC(ON=O)C(=N)C=C1: 12.7 ± 0.9, 39.4 ± 1.0